Calculated relative energies of isomers, eV (electronic energies, gas phase; best shapes found; machine-learned potential, ±0.02 eV)

isomer,energy
CC[C@H]1BCO[C@@H]1C,0.00
CC[C@H]1BCO[C@H]1C,0.06
CCC1BCOCC1,0.08
C=CC(BCO)CC,0.50
CC[C@H]1B[C@@H]1CCO,1.30

---

isomer,energy
C=C1SCC(C#N)S1,0.00
C=C1SC(=S)CC1=N,0.12
C=C(C#N)SC(C)=S,0.43
CC1=[S+][C-](C#N)CS1,1.05
C=C=C=NSC(C)=S,2.32
CC12N=C=C(CS1)S2,3.42